Isomers, calculated energies in kJ/mol (gas phase, no zero-point energy; best shapes found; ±2 kJ/mol)

isomer,energy
C=Nc1occc1C,0
C=C1C=CO/C1=N/C,40
CC1=CCOC12C=N2,142
CC12C=COC1=NC2,159
CC1=CC2CN=C1O2,294